Calculated reactions, lowest barriers found (electronic energies, gas phase; products apart; closed-shell steps only)

From CCNC(=S)ON
1. CC/N=C(/S)ON; ΔE +17 ± 1 kcal/mol, barrier 43 ± 1 kcal/mol  ([1,3] hydrogen shift)
2. C=C.N=C(S)ON; ΔE +35 ± 1 kcal/mol, barrier 61 ± 1 kcal/mol  (loss of ethylene)
3. CCSC(=N)ON; ΔE +9 ± 1 kcal/mol, barrier 74 ± 1 kcal/mol  ([1,3] shift of a group)
4. CCN[C]S.N=O; ΔE +76 ± 2 kcal/mol, barrier 78 ± 1 kcal/mol
5. C=C.NOC(N)=S; ΔE +24 ± 1 kcal/mol, barrier 83 ± 1 kcal/mol  (loss of ethylene)

From C=C[C@@H]1[C@@H](N)[C@@H]1OC
1. C=CCC(C=N)OC; ΔE -10 ± 1 kcal/mol, barrier 51 ± 2 kcal/mol
2. C/C=C/C(C=N)OC; ΔE -11 ± 1 kcal/mol, barrier 54 ± 1 kcal/mol
3. C=CC(C=N)COC; ΔE -9 ± 1 kcal/mol, barrier 55 ± 1 kcal/mol

From O=C1COOCO1
1. O=COC(=O)CO; ΔE -63 ± 1 kcal/mol, barrier 40 ± 2 kcal/mol
2. O=C1COC(O)O1; ΔE -68 ± 1 kcal/mol, barrier 62 ± 1 kcal/mol
3. C=O.O=C1COO1; ΔE +30 ± 1 kcal/mol, barrier 63 ± 1 kcal/mol  (loss of formaldehyde)

From C=C1C[C@@H](C)C[C@@H]1F
1. C=CCC(F)C(=C)C; ΔE +17 ± 1 kcal/mol, barrier 67 ± 1 kcal/mol
2. C=C(C)C(F)/C=C/C; ΔE +15 ± 1 kcal/mol, barrier 83 ± 2 kcal/mol
3. C=C(C)C/C(C)=C/F; ΔE +14 ± 1 kcal/mol, barrier 85 ± 2 kcal/mol